Calculated reactions (electronic energies, gas phase; closed-shell steps only; from a machine-learned potential)

C=CCCC(=O)/C=C(\O)C1CO1

| product | barrier (kJ/mol) |
|---|---|
| C=CCC/C(O)=C/C(=O)C1CO1 | 16 ± 2 |
| C=CCCC(=O)/C=C(\O)C(C)=O | 265 ± 9 |
| O/C(=C\C1=CCCCO1)C1CO1 | 339 ± 2 |

* * *

COC(=O)/C(O)=C/C(C)=O

| product | barrier (kJ/mol) |
|---|---|
| COC(=O)C(=O)/C=C(/C)O | 18 ± 2 |
| CC(=O)C=C=O.CO.[C-]#[O+] | 231 ± 2 |

* * *

CC(=O)/C=C(\O)S(C)(=O)=O

| product | barrier (kJ/mol) |
|---|---|
| C/C(O)=C/C(=O)S(C)(=O)=O | 15 ± 3 |
| C=S(=O)(O)/C(O)=C/C(C)=O | 264 ± 3 |
| C.CS(=O)(=O)C(=O)C=C=O | 269 ± 3 |
| CC(=O)CC1(O)CS1(=O)=O | 341 ± 3 |

* * *

CC(=O)OCC(=O)/C=C(\O)CN

| product | barrier (kJ/mol) |
|---|---|
| CC(=O)OC/C(O)=C/C(=O)CN | 18 ± 4 |
| CC(=O)OCC(=O)C=C=O.CN | 412 ± 4 |

* * *

CC(=O)/C=C(\O)C(C)(C)C

| product | barrier (kJ/mol) |
|---|---|
| C/C(O)=C/C(=O)C(C)(C)C | 13 ± 2 |
| C.CC(C)(C)C(=O)C=C=O | 266 ± 2 |
| CC(O)=C=C(O)C(C)(C)C | 327 ± 2 |

* * *

CC(=O)/C=C(\O)CC(C)=O

| product | barrier (kJ/mol) |
|---|---|
| CC(=O)CC(=O)/C=C(/C)O | 14 ± 2 |
| CC(=O)[C@H]1C(=O)C[C@@]1(C)O | 192 ± 2 |
| C.CC(=O)CC(=O)C=C=O | 271 ± 2 |

* * *

CC(C)CC(=O)/C=C(\O)S(C)=O

| product | barrier (kJ/mol) |
|---|---|
| CC(C)C/C(O)=C/C(=O)S(C)=O | 10 ± 4 |

* * *

C#CC/C(O)=C/C(=O)Cc1ccc(N)cc1

| product | barrier (kJ/mol) |
|---|---|
| C#CCC(=O)/C=C(\O)Cc1ccc(N)cc1 | 19 ± 5 |

* * *

O=C(/C=C(\O)c1ccncc1)CCF

| product | barrier (kJ/mol) |
|---|---|
| O=C(/C=C(\O)CCF)c1ccncc1 | 20 ± 4 |
| O=C(/C=C(\[O-])C1=CC=[N+]=CC1)CCF | 335 ± 4 |
| O=C=CC(=O)CCF.c1ccncc1 | 412 ± 4 |

* * *

CC(=O)OCC(=O)/C=C(\O)N(C)C

| product | barrier (kJ/mol) |
|---|---|
| CC(=O)OC/C(O)=C/C(=O)N(C)C | 5 ± 4 |
| CC(=O)O/C=C(\O)CC(=O)N(C)C | 317 ± 4 |

* * *

COC(=O)/C(O)=C/C(=O)CCC#N

| product | barrier (kJ/mol) |
|---|---|
| COC(=O)C(=O)/C=C(\O)CCC#N | 22 ± 4 |

* * *

N#Cc1ccc(CC(=O)/C=C/O)cc1

| product | barrier (kJ/mol) |
|---|---|
| N#Cc1ccc(CC(=O)CC=O)cc1 | 255 ± 4 |
| C=C1C=CC(C#N)=C[C@H]1[C@@H](O)C=C=O | 294 ± 4 |
| N#CC1=CCC2=CC1C(O)=CC(=O)C2 | 376 ± 4 |